Calculated reactions, lowest barriers found (gas phase, no zero-point energy; products apart; from a machine-learned potential, ±0.04 eV)

reactant: CC(=O)CC(=O)CCC(=O)CC#N
product: CC(=O)CC1(O)CC/C(=C\C#N)O1
barrier: 1.94 eV
reaction energy: 0.03 eV

reactant: CC(=O)CC(=O)CCC(=O)CC#N
product: CC(=O)CC1=CCC(O)(CC#N)O1
barrier: 2.05 eV
reaction energy: 0.31 eV

reactant: CC(=O)CC(=O)CCC(=O)CC#N
product: CC(=O)CC1(O)CCC(=O)C=C=N1
barrier: 2.12 eV
reaction energy: 1.35 eV

reactant: CC(=O)CC(=O)CCC(=O)CC#N
product: C=C(O)CCC(=O)CC#N.C=C=O
barrier: 2.64 eV
reaction energy: 1.75 eV

reactant: CC(=O)CC(=O)CCC(=O)CC#N
product: CC(=O)/C=C(\O)CCC(=O)CC#N
barrier: 2.78 eV
reaction energy: -0.04 eV

reactant: CC(=O)CC(=O)CCC(=O)CC#N
product: C=C(O)CC(=O)CCC(=O)CC#N
barrier: 3.08 eV
reaction energy: 0.49 eV

reactant: CC(=O)CC(=O)CCC(=O)CC#N
product: CCC(=O)CC(C)=O.N#CC=C=O
barrier: 3.94 eV
reaction energy: 1.28 eV

reactant: CC(=O)CC(=O)CCC(=O)CC#N
product: C=C=O.CC(=O)CCC(=O)CC#N
barrier: 4.00 eV
reaction energy: 1.20 eV

reactant: CC(=O)CC(=O)CCC(=O)CC#N
product: CC#N.CC(=O)CC(=O)CC=C=O
barrier: 4.06 eV
reaction energy: 1.25 eV